[1,3] shift of a group, calculated barrier (gas phase, no zero-point energy; closed-shell steps only; machine-learned potential, ±0.5 kcal/mol)

(barrier; kcal/mol)
O=C=C([C@@H](F)Br)[C@H](F)S | O=C(S)/C(=C/F)C(F)Br | 33
C=C(OC)OC#CSS | COC(=O)CC#CSS | 42
COC1=CC(=O)C(C)O1 | C[C@H]1C(=O)O[C@@H](C)C1=O | 72
C=C=C=C1CCO1 | C=C1C#CCCO1 | 73